Calculated reaction energies (gas phase, electronic energies; reactants and products apart; closed-shell steps only; machine-learned potential)

reaction, reaction energy (eV)
O=C1C[C@H]2C=C[C@@H]1CC2>>C=C.O=C1C=CC=CC1  +1.47 ± 0.02
O=C1C[C@H]2C=C[C@@H]1CC2>>C=CC1CC=CC(=O)C1  +0.52 ± 0.02
O=C1C[C@H]2C=C[C@@H]1CC2>>C=C(O)C1C=CC=CC1  +0.98 ± 0.02
O=C1C[C@H]2C=C[C@@H]1CC2>>O=C=CC1C=CCCC1  +0.83 ± 0.02
O=C1C[C@H]2C=C[C@@H]1CC2>>CCC1C=C=CC(=O)C1  +2.24 ± 0.02
O=C1C[C@H]2C=C[C@@H]1CC2>>O=C[C@@]12C=C[C@@H](CC1)C2  +0.66 ± 0.02
C[C@H](O)[C@@](C)(Cl)N(C)O>>C/C(C(C)O)=[N+](\C)[O-].Cl  +0.64 ± 0.03
C[C@H](O)[C@@](C)(Cl)N(C)O>>C=N[C@](C)(Cl)[C@H](C)O.O  -0.97 ± 0.03
C[C@H](O)[C@@](C)(Cl)N(C)O>>C=C(Cl)C(C)O.CNO  +1.19 ± 0.03
C=N[C@]1(S)C[C@@H]1CC>>C=NC(=S)CCCC  -0.59 ± 0.02
C=N[C@]1(S)C[C@@H]1CC>>C=NC(=S)C(C)CC  -0.63 ± 0.02
C/C(F)=C(\C)S.Cc1cc(F)n(C)n1>>CC(=S)[C@](C)(F)[C@]1(F)CC(C)=NN1C  -0.32 ± 0.04
C/C(F)=C(\C)S.Cc1cc(F)n(C)n1>>C=C(S)[C@](C)(F)[C@H]1C(C)=NN(C)[C@@H]1F  -0.21 ± 0.04
C/C(F)=C(\C)S.Cc1cc(F)n(C)n1>>C=C1C=C(F)N(C)N1[C@](C)(F)[C@H](C)S  +0.51 ± 0.04
C/C(F)=C(\C)S.Cc1cc(F)n(C)n1>>C=C(F)[C@](C)(S)[C@@]1(F)CC(C)=NN1C  -0.04 ± 0.04
CCC(C=N)OC>>C=O.CC/C=C/N  +0.54 ± 0.02
CCC(C=N)OC>>C=C.CO/C=C\N  +1.22 ± 0.02
CCC(C=N)OC>>CC/C(=C\N)OC  +0.06 ± 0.02
CCC(C=N)OC>>CCC=C=N.CO  +0.99 ± 0.02
CCC(C=N)OC>>C.CCC(=O)C=N  -0.21 ± 0.02
CCC(C=N)OC>>CO[C@H]1CC[C@H]1N  +0.33 ± 0.02
C/C(=C/N)C[SiH](C)C>>CC1=CN[Si](C)(C)C1.[H][H]  -0.10 ± 0.02
C/C(=C/N)C[SiH](C)C>>C=C(C)C=N.C[SiH2]C  +1.19 ± 0.02
C/C(=C/N)C[SiH](C)C>>CC([C]N)C[SiH](C)C  +1.57 ± 0.02
C/C(=C/N)C[SiH](C)C>>C=C(C)CN.C=[SiH]C  +2.53 ± 0.02
C/C(=C/N)C[SiH](C)C>>C/C(C=N)=C/[SiH](C)C.[H][H]  +1.39 ± 0.02